[1,6] hydrogen shift: 5 computed examples (electronic energies, gas phase; closed-shell steps only; from a machine-learned potential)

(barrier, reaction energy; kcal/mol)
NC#CP(C=O)C1CO1 → N=C=C=P(=CO)C1CO1: 40.6 ± 0.7, 31.9 ± 0.7
C=C=C(Br)O/C(CC)=C(\C)O → C=C/C(Br)=[O+]\[C-](CC)C(=C)O: 41.6 ± 0.8, 22.8 ± 2.2
C=CC=C=NCC → C/C=C\[C]/N=C\C: 57.6 ± 0.6, 21.4 ± 0.5
O=C1C=C(CS)[C]N1 → OC1=CC(CS)=C=N1: 63.3 ± 0.6, 35.7 ± 2.1
CNN(C)C(=S)N=C=N → C[N-]N(C)C(=S)N=C=[NH2+]: 67.2 ± 2.1, 62.9 ± 2.1